[1,3] hydrogen shift: 15 computed examples (gas phase, electronic energies; closed-shell steps only)

barrier, reaction energy in kcal/mol
CC(C)C(C)(C)C(C)(N)S → CC(C)C(C)(C)C(C)([NH3+])[S-]: 29.5 ± 0.7, 19.5 ± 0.7
CNCN=C=C=CO → CNCN=C=CC=O: 39.4 ± 0.6, -21.4 ± 0.6
CC(=O)N[C@H]1O[C@@H]1P(C)C → C/C(O)=N\[C@H]1O[C@@H]1P(C)C: 46.9 ± 0.7, 11.9 ± 0.7
NC(=O)[C@H]1O[C@@H]1O → N=C(O)[C@H]1O[C@@H]1O: 48.8 ± 0.5, 12.9 ± 0.5
N/C(=C\C(Cl)CS)NP → N/C(CC(Cl)CS)=N\P: 48.9 ± 0.6, -8.1 ± 0.6
CCC(N)([SiH3])OC → CCC([NH3+])([SiH2-])OC: 59.4 ± 0.5, 42.3 ± 0.6
COC(F)(/C=C/N)C[SiH3] → COC(F)(C[SiH3])CC=N: 65.8 ± 0.6, -0.8 ± 0.6
CC(=O)N[C@H]1O[C@H]1S(C)(=O)=O → CC(=O)NC1OC1=S(C)(=O)O: 66.5 ± 0.8, 54.4 ± 0.8
C=C[C@H]1O[C@@H]1NC(C)=O → C=C[C@H]1O[C@@H]1NC(=C)O: 67.3 ± 0.6, 21.8 ± 0.6
CC(=O)[C@H]1O[C@@H]1C(N)=O → C/C(O)=C1\OC1C(N)=O: 67.9 ± 0.7, 20.6 ± 0.6
C=C(CS)CCC(C)=O → C=C(O)CCC(=C)CS: 70.1 ± 0.7, 11.4 ± 0.6
CC(N)C(=O)NC[SiH3] → C/C(N)=C(\O)NC[SiH3]: 70.2 ± 0.6, 27.9 ± 0.6
CN(C)[C@H]1O[C@@H]1CC(=O)O → CN(C)[C@H]1O[C@@H]1C=C(O)O: 72.7 ± 0.7, 20.0 ± 0.7
O=C(O)C[C@H]1O[C@@H]1B(O)O → OB(O)[C@H]1O[C@@H]1C=C(O)O: 76.0 ± 0.7, 23.9 ± 0.7
O=C(O)[C@H]1O[C@H]1CCO → OCCC1OC1=C(O)O: 78.1 ± 0.4, 37.3 ± 0.4